Retro-[4+2] cycloaddition, calculated barrier (gas phase, no zero-point energy; closed-shell steps only; machine-learned potential, ±0.6 kcal/mol)

barrier in kcal/mol
- CBC1=COCC(C)C1 → C=C(BC)C=O.C=CC: 56.7
- CC1=NCOC(C)(C)C1 → C=NC(=C)C.CC(C)=O: 52.9
- C[C@]1(F)[C@@H]2C=N[C@@]1(Cl)CC2 → C=C.CC1(F)C=CN=C1Cl: 53.3
- C[C@H]1N=C(Br)[C@](C)(CO)CO1 → C/C=N\C(Br)=C(\C)CO.C=O: 64.4
- OC1=C(O)CPCC1 → C=C(O)C(=C)O.C=P: 53.4
- BC1=CC(C)(C)O[SiH2]C1 → BC(=C)C=C(C)C.O=[SiH2]: 50.4